Easiest reactions found, calculated (electronic energies, gas phase; reactants and products apart)

OCC1C=CC=CC=C1
  OC[C@@H]1[C@H]2C=CC=C[C@H]21   Ea = 0.44 ± 0.02 eV; ΔE = 0.19 ± 0.02 eV  (ring closure (ring of 3))
  OC[C@H]1[C@H]2C=CC=C[C@H]21   Ea = 0.46 ± 0.02 eV; ΔE = 0.21 ± 0.02 eV  (ring closure (ring of 3))
  OCC1=CC=CCC=C1   Ea = 1.70 ± 0.02 eV; ΔE = -0.04 ± 0.02 eV  ([1,5] hydrogen shift)
  C1=CC=CCC=C1.C=O   Ea = 2.58 ± 0.02 eV; ΔE = 0.84 ± 0.02 eV  (loss of formaldehyde)
  O[C@H]1[C@@H]2C=CCC=C[C@H]12   Ea = 2.77 ± 0.09 eV; ΔE = 0.68 ± 0.02 eV
  C1=C[C@H]2C=C[C@@H](C1)OC2   Ea = 2.80 ± 0.02 eV; ΔE = 0.05 ± 0.02 eV
  OC[C@H]1[C@H]2C=C[C@@H]3[C@H]2[C@@H]31   Ea = 3.42 ± 0.02 eV; ΔE = 1.18 ± 0.02 eV
  C1=CC[C@H]2OC[C@@H]2C=C1   Ea = 3.78 ± 0.02 eV; ΔE = 0.74 ± 0.02 eV

O=C1NON1Br.[C-]#[N+]NC(=C)C
  OC1=NON1Br.[C-]#[N+]NC(=C)C   Ea = 1.27 ± 0.04 eV; ΔE = 0.49 ± 0.04 eV  (hydrogen shift, carried by another molecule)

SC1C=CC=CC=C1
  S[C@@H]1[C@@H]2C=CC=C[C@H]12   Ea = 0.51 ± 0.02 eV; ΔE = 0.26 ± 0.02 eV  (ring closure (ring of 3))
  C1=C[C@H]2S[C@H]2C=CC1   Ea = 1.72 ± 0.02 eV; ΔE = 0.27 ± 0.02 eV
  C1=CC[C@H]2S[C@H]2C=C1   Ea = 1.94 ± 0.03 eV; ΔE = 0.03 ± 0.02 eV
  C1=C[C@H]2C=C[C@@H](C1)S2   Ea = 2.70 ± 0.03 eV; ΔE = -0.12 ± 0.03 eV
  S[C@H]1[C@H]2C=C[C@@H]3[C@H]2[C@H]13   Ea = 3.14 ± 0.03 eV; ΔE = 1.04 ± 0.02 eV

O=CC1N=C2N=S21
  O=C/C=N\C#[N+][S-]   Ea = 0.53 ± 0.02 eV; ΔE = -1.42 ± 0.02 eV
  N#C/N=C\SC=O   Ea = 0.67 ± 0.09 eV; ΔE = -2.86 ± 0.02 eV